Isomers, calculated energies in kJ/mol (gas phase, electronic energies; best shapes found; ±2 kJ/mol)

C=CC1=C(Cl)CCS1 < C/C=C1/SCC=C1Cl < C=CC1(Cl)C=CCS1 < C=CC(=S)/C(Cl)=C\C < S=C1[C@@H]2CCC[C@]12Cl < C=CC(=S)C(Cl)C=C < ClC1=C=CCSCC1
0, 8, 28, 78, 83, 92, 124

NC[C@@H]1CNCO[C@@H]1F < C=C(CN)C(F)OCN < NCO[C@@H](F)[C@H]1C[C@H]1N
0, 63, 77